Calculated reactions (gas phase, electronic energies; closed-shell steps only; from a machine-learned potential)

reaction, barrier (kcal/mol)
FCN1OC1(Cl)N=S -> N#SN(CF)C(=O)Cl | 21.2 ± 2.1
FCN1OC1(Cl)N=S -> FCN1OSN=C1Cl | 35.0 ± 2.1
FCN1OC1(Cl)N=S -> FCN1O/C1=N/SCl | 35.4 ± 2.1
FCN1OC1(Cl)N=S -> OC(Cl)(N=S)/N=C/F | 47.5 ± 2.1
CNC1=C(C)SC(C)CC1 -> C=C(NC)C(C)=S.C=CC | 55.4 ± 0.7
CNC1=C(C)SC(C)CC1 -> C.C=C1SC(C)CCC1=N | 65.7 ± 2.1
CNC1=C(C)SC(C)CC1 -> C/C=C\CC(NC)C(C)=S | 87.1 ± 2.1